[R]C=NOC(=O)CC(F)F: calculated barriers against R (gas phase, electronic energies; products apart; lowest routes found; machine-learned potential, ±0.8 kcal/mol)

R = dimethylphosphino: CP(C)/C=N/OC(=O)CC(F)F → CP(C)C#N.O=C(O)CC(F)F

| R | barrier (kcal/mol) | reaction energy (kcal/mol) |
|---|---|---|
| dimethylphosphino | 30.3 | -37.6 |
| isopropyl | 34.3 | -35.0 |
| H | 36.9 | -32.8 |
| carboxymethyl | 38.4 | -31.6 |
| propargyl | 39.7 | -32.1 |
| dimethylamino | 43.2 | -24.4 |